Isomers by computed energy, kcal/mol (electronic energies, gas phase; best shapes found; ±0.8 kcal/mol)

isomer,energy
C#C/C=C(\Cl)C1=NP(O)CC1,0.0
C#CC/C(Cl)=C1/CC[P+]([O-])=N1,5.2
C#CC/C(Cl)=C1/CCP2ON12,53.3
C=C1CC1(Cl)C1=CCP2ON12,60.3